Computed reactant, transition state and product (gas phase, electronic energies; machine-learned potential, ±0.5 kcal/mol)

CNCP(O)OC → CNCP=O.CO (loss of methanol)

Reactant (Å):
C -2.27 1.48 -0.86
N -1.11 0.62 -0.98
C -0.93 -0.23 0.19
P 0.56 -1.27 -0.01
O 0.41 -2.25 1.29
O 1.61 -0.14 0.50
C 2.99 -0.35 0.19
H -3.20 0.94 -0.63
H -2.41 2.02 -1.80
H -2.10 2.21 -0.08
H -1.20 0.03 -1.80
H -1.79 -0.89 0.40
H -0.78 0.41 1.07
H 0.21 -1.77 2.10
H 3.52 0.56 0.48
H 3.39 -1.19 0.75
H 3.12 -0.52 -0.87

Transition state (Å), 39 kcal/mol above it:
C -2.15 1.40 -1.15
N -1.04 0.46 -1.07
C -1.10 -0.36 0.12
P 0.34 -1.51 0.15
O 0.36 -2.12 1.58
O 1.46 -0.27 0.92
C 2.84 -0.27 0.53
H -3.13 0.92 -1.07
H -2.10 1.95 -2.09
H -2.06 2.12 -0.34
H -1.05 -0.13 -1.89
H -2.01 -0.97 0.21
H -1.05 0.27 1.01
H 1.17 -1.05 1.73
H 3.40 0.27 1.29
H 3.21 -1.29 0.44
H 2.93 0.24 -0.42

Product (Å), at 28 kcal/mol:
C -1.69 1.33 -1.17
N -0.77 0.22 -0.96
C -1.17 -0.63 0.15
P 0.10 -1.96 0.38
O -0.20 -2.65 1.67
O 1.38 -0.33 1.24
C 2.43 0.17 0.42
H -2.73 1.00 -1.29
H -1.40 1.89 -2.06
H -1.65 2.00 -0.32
H -0.72 -0.34 -1.81
H -2.15 -1.11 0.02
H -1.20 -0.04 1.07
H 1.75 -0.81 2.00
H 3.03 0.90 0.98
H 3.06 -0.63 0.05
H 1.94 0.66 -0.42

Changing bonds at start, saddle and product (Å; atoms numbered as listed): P4–O6 1.63, 1.84, 2.25; O5–H14 0.96, 1.36, 2.70; O6–H14 2.68, 1.16, 0.96